Calculated reaction energies (electronic energies, gas phase; closed-shell steps only; machine-learned potential, ±0.8 kcal/mol)

reactant: C=CC([SiH3])O/C=C/c1ccc(Cl)cc1
product: O=CC(C/C=C/[SiH3])c1ccc(Cl)cc1
reaction energy: -19 kcal/mol

reactant: CC/C(C=O)=N\C#N
product: C/C=C(\C=O)N=C=N
reaction energy: 4 kcal/mol